[1,4] hydrogen shift, calculated barrier and reaction energy (gas phase, electronic energies; closed-shell steps only)

barrier, reaction energy in kJ/mol
- CC1OC(=N)C(=S)O1 → Cc1oc(N)c([S-])[o+]1: 382 ± 2, 99 ± 2
- NCON[C]C1=CC1 → NCON=C=C1CC1: 171 ± 3, -156 ± 2
- C/C=C1/COCN1O → CCC1=[N+]([O-])COC1: 136 ± 2, -31 ± 2
- CSC(=O)C=O → C=[S+]/C(O)=C/[O-]: 217 ± 2, 151 ± 2
- CC1=CC(C)N1C → [CH2-][N+]1=C(C)CC1C: 302 ± 2, 87 ± 2
- O=C([SiH3])C(=O)c1cccs1 → [O-]C(=[SiH2])/C(O)=C1\C=CC=[S+]1: 205 ± 3, 135 ± 9